Calculated reactions (gas phase, no zero-point energy; relative to separate molecules; closed-shell steps only; ±0.8 kcal/mol)

reactant: C=C1C(=C(C)C)[SiH2][SiH]1CCN
product: C=C(C)C1=C(C)[SiH](CCN)[SiH2]1
barrier: 35.0 kcal/mol

reactant: C=C1C(=C(C)C)[SiH2][SiH]1CCN
product: CC1(C)CC2=C1[SiH2][SiH]2CCN
barrier: 47.2 kcal/mol

* * *

reactant: CB1CCCS1.CC1=C2C(=S)C12
product: CB1C[C@H]([C@@]2(C)C3=C(S)[C@H]32)CS1
barrier: 64.6 kcal/mol

* * *

reactant: FCC1=CCN1.N#CCC(N)=S
product: N=C(CC(N)=S)C1CN/C1=C\F
barrier: 26.6 kcal/mol